ClCCCl with 10 partners: lowest computed barriers found (gas phase, no zero-point energy; reactants and products apart; closed-shell steps only; from a machine-learned potential)

methylborane: CBC(Cl)CCl.[H][H], barrier 125 ± 2 kJ/mol, ΔE 1 ± 2 kJ/mol
N,N-dimethylvinylamine: CN(C)C(Cl)CCCCl, barrier 159 ± 3 kJ/mol, ΔE -114 ± 3 kJ/mol
2-methoxybutadiene: CO/C(=C/CCl)CCCCl, barrier 204 ± 3 kJ/mol, ΔE -95 ± 3 kJ/mol
formonitrile oxide: O/N=C\C(Cl)CCl, barrier 210 ± 2 kJ/mol, ΔE -132 ± 2 kJ/mol
1-methoxybutadiene: C/C=C\[C@@H](OC)[C@H](Cl)CCl, barrier 214 ± 3 kJ/mol, ΔE -81 ± 3 kJ/mol
ethanol: CCOCCCl.Cl, barrier 225 ± 2 kJ/mol, ΔE 10 ± 2 kJ/mol
hydroxylamine: Cl.ONCCCl, barrier 232 ± 2 kJ/mol, ΔE -11 ± 2 kJ/mol
formic acid: OC(Cl)OCCCl, barrier 272 ± 2 kJ/mol, ΔE 31 ± 2 kJ/mol
boron trifluoride: F.FB(F)C(Cl)CCl, barrier 279 ± 2 kJ/mol, ΔE 140 ± 2 kJ/mol
silane: CCCl.[SiH3]Cl, barrier 302 ± 1 kJ/mol, ΔE -156 ± 1 kJ/mol